Loss of methane: 6 computed examples (gas phase, no zero-point energy; products apart; closed-shell steps only)

(barrier, reaction energy; kJ/mol)
CCC1=NC[C@@H](C)[C@@H]1C → C.CCC1=CC(C)C=N1: 346 ± 3, 82 ± 3
C=C(C)CC(C)(C)NC → C.C=C(C)C/C(C)=N\C: 350 ± 9, 46 ± 3
CSC(C)(O)C1(C)C=C1 → C.CSC(=O)C1(C)C=C1: 354 ± 3, 11 ± 3
CC1CCC[Si]1(C)C → C.C=[Si]1CCCC1C: 391 ± 2, 214 ± 2
COC(CCO)OC → C.COC(=O)CCO: 408 ± 1, -90 ± 1
COC(C)(OC)C(C)(C)C → C.COC1(OC)CC1(C)C: 462 ± 9, 108 ± 2